Easiest reactions found, calculated (gas phase, electronic energies; reactants and products apart; closed-shell steps only; machine-learned potential)

FC1(OC(Cl)(Br)N=S)CC1
  O=C(F)CCS/N=C(\Cl)Br   energy change -288 ± 9 kJ/mol; Ea = 88 ± 9 kJ/mol
  FC1(O/C(Cl)=N/SBr)CC1   energy change -139 ± 9 kJ/mol; Ea = 90 ± 9 kJ/mol  ([1,3] shift of a group)
  FC1(O/C(Br)=N/SCl)CC1   energy change -119 ± 9 kJ/mol; Ea = 123 ± 9 kJ/mol  ([1,3] shift of a group)
  FS/N=C(/Cl)Br.O=C1CC1   energy change 18 ± 9 kJ/mol; Ea = 163 ± 9 kJ/mol
  C=C(F)CBr.O=C(Cl)N=S   energy change -65 ± 9 kJ/mol; Ea = 213 ± 9 kJ/mol
  FC1=[O+]C(Cl)(Br)N([S-])CC1   energy change -7 ± 9 kJ/mol; Ea = 213 ± 9 kJ/mol  ([1,4] shift of a group)


NSC1=NCC1.O=C1CC1(F)F
  NS[C@]1(O[C@@H]2CC2(F)F)CC=N1   energy change -90 ± 4 kJ/mol; Ea = 134 ± 4 kJ/mol  (addition)


C=C[C@H]1CN=C[C@@H]1C
  C=N[C@H]1CC=C[C@H]1C   energy change 16 ± 2 kJ/mol; Ea = 263 ± 2 kJ/mol  ([3,3] sigmatropic shift)
  C[C@@H]1[C@@H]2C=N[C@H]1CC2   energy change -44 ± 2 kJ/mol; Ea = 284 ± 2 kJ/mol
  C=C.CC1=CCN=C1   energy change 76 ± 2 kJ/mol; Ea = 285 ± 2 kJ/mol  (loss of ethylene)


COC(CC1CC1)(OC)S(C)(=O)=O
  C=S(=O)(O)C(CC1CC1)(OC)OC   energy change 198 ± 4 kJ/mol; Ea = 264 ± 4 kJ/mol  ([1,3] hydrogen shift)
  C=O.COC(CC1CC1)=S(C)(=O)O   energy change 278 ± 4 kJ/mol; Ea = 410 ± 4 kJ/mol  (loss of formaldehyde)


C=C(S)CC(O)C(C)C
  C=C(C)S.CC(C)C=O   energy change 59 ± 3 kJ/mol; Ea = 175 ± 3 kJ/mol
  CC(=S)CC(O)C(C)C   energy change -17 ± 3 kJ/mol; Ea = 231 ± 3 kJ/mol  ([1,3] hydrogen shift)
  CC(C)[C@H]1C[C@@](C)(S)O1   energy change 16 ± 3 kJ/mol; Ea = 265 ± 3 kJ/mol
  C=C(S)/C=C/C(C)C.O   energy change 48 ± 3 kJ/mol; Ea = 283 ± 3 kJ/mol  (loss of water)
  C=C=S.CC(C)C(C)O   energy change 106 ± 3 kJ/mol; Ea = 320 ± 3 kJ/mol
  C#CCC(O)C(C)C.S   energy change 142 ± 3 kJ/mol; Ea = 356 ± 3 kJ/mol  (loss of hydrogen sulfide)
  C=C(S)CC=O.CCC   energy change 70 ± 3 kJ/mol; Ea = 387 ± 3 kJ/mol


CO[C@]1(C[C@@H](C)F)CS1
  CO/C(=C/C(C)F)CS   energy change 9 ± 3 kJ/mol; Ea = 205 ± 3 kJ/mol
  CO/C(=C\C(C)F)CS   energy change 23 ± 3 kJ/mol; Ea = 205 ± 3 kJ/mol
  C=CCC1(OC)CS1.F   energy change 73 ± 3 kJ/mol; Ea = 263 ± 3 kJ/mol  (loss of hydrogen fluoride)
  CSCC(=O)CC(C)F   energy change -81 ± 3 kJ/mol; Ea = 298 ± 9 kJ/mol
  CC(F)CC1=CS1.CO   energy change 206 ± 3 kJ/mol; Ea = 318 ± 3 kJ/mol  (loss of methanol)


CC1(C)C=NOCS1
  C=S.CC(C)=CN=O   energy change 162 ± 2 kJ/mol; Ea = 198 ± 3 kJ/mol  (retro-[4+2] cycloaddition)
  CC(C)(C=N)SC=O   energy change -158 ± 3 kJ/mol; Ea = 264 ± 2 kJ/mol
  C=O.CC1(C)SC1=N   energy change -20 ± 2 kJ/mol; Ea = 286 ± 2 kJ/mol  (loss of formaldehyde)


CCC1C=CO1.O=CC1(F)CC1
  CCC1=CC(OCC2(F)CC2)O1   energy change -56 ± 4 kJ/mol; Ea = 176 ± 4 kJ/mol  (addition)
  CC[C@H]1O[C@H]2OC=C(F)CC[C@H]21   energy change -179 ± 4 kJ/mol; Ea = 222 ± 4 kJ/mol
  CCC(O)/C=C\C(=O)C1(F)CC1   energy change -182 ± 4 kJ/mol; Ea = 304 ± 4 kJ/mol